Computed reactions and their energies (gas phase, electronic energies; products apart; closed-shell steps only; ±0.02 eV)

B[C@@]1(C)NS[C@H]1Br
- CC1=[NH+]SC(Br)[BH2-]1: energy change -1.20 eV  ([1,2] shift of a group)
- BC(C)=N.S=CBr: energy change 0.43 eV  (retro-[2+2] cycloaddition)

---

BC1=CCOCC1=O
- B1OC2COCC=C12: energy change -0.73 eV
- C=CC12[BH2-][O+]1CC2=O: energy change 0.80 eV
- B[C@@]12CCO[C@@H]1C2=O: energy change 1.19 eV
- BC1=CCOC=C1O: energy change 0.42 eV  ([1,3] hydrogen shift)
- BC1=C(O)COC=C1: energy change -0.05 eV  ([1,5] hydrogen shift)

---

C[C@@H]1[C@@H](S)[C@@]1(C)F
- C/C=C/C(C)(F)S: energy change -0.47 eV
- C=C1[C@H](C)[C@H]1S.F: energy change 1.01 eV  (loss of hydrogen fluoride)
- CC1=C(C)C1S.F: energy change 1.23 eV  (loss of hydrogen fluoride)
- CC1=CC1(C)F.S: energy change 1.46 eV  (loss of hydrogen sulfide)

---

C=C1[C@@H](O)C[C@@H](C#N)[C@H]1Cl
- OC1CC=C=NC/C1=C\Cl: energy change 1.85 eV  ([3,3] sigmatropic shift)
- C[C@]12O[C@H]1C[C@@H](C#N)[C@H]2Cl: energy change 0.24 eV
- C=C1[C@@H]2C[C@@H](C(=N)O2)[C@H]1Cl: energy change 0.05 eV
- C/C(=C/Cl)C(O)/C=C\C#N: energy change 0.60 eV
- C=C(C=O)[C@H](Cl)[C@@H](C)C#N: energy change 0.09 eV